Calculated reactions, lowest barriers found (electronic energies, gas phase; products apart; closed-shell steps only; machine-learned potential)

**C=C1CC[C@H](O)C[C@@H]1C**

| product | barrier (kcal/mol) | reaction energy (kcal/mol) |
|---|---|---|
| C=C1CCC=CC1C.O | 72.2 ± 0.4 | 13.7 ± 0.4 |
| C=C1CC=CCC1C.O | 74.9 ± 0.4 | 13.4 ± 0.4 |
| C=C(CCC=O)C(C)C | 89.5 ± 0.4 | 13.0 ± 0.4 |
| C=C(CC)C(C)CC=O | 91.0 ± 0.4 | 12.6 ± 0.4 |
| C=C1C[C@H](O)CC[C@@H]1C | 99.6 ± 0.4 | -0.9 ± 0.4 |

---

**C[C@H]1C(=C=O)O[C@H]1O**

| product | barrier (kcal/mol) | reaction energy (kcal/mol) |
|---|---|---|
| CC(C=O)C(=O)C=O | 39.1 ± 0.3 | -33.2 ± 0.3 |
| CC(C=O)C(O)=C=O | 40.4 ± 0.3 | -16.8 ± 0.3 |

---

**CC(CS)N(P)C#N**

| product | barrier (kcal/mol) | reaction energy (kcal/mol) |
|---|---|---|
| CC1CSC(=N)N1P | 48.6 ± 0.6 | -17.0 ± 0.6 |
| C/C=C/S.N=C=NP | 52.8 ± 0.6 | 22.5 ± 0.6 |
| C=CCS.N=C=NP | 56.7 ± 0.6 | 24.4 ± 0.6 |
| CC(CS)N([PH-])C#[NH+] | 64.4 ± 0.6 | 44.4 ± 2.1 |
| CCCS.N#CN=P | 74.3 ± 2.1 | 24.1 ± 0.6 |
| C=CCS.N#CNP | 74.5 ± 0.6 | 22.8 ± 0.6 |
| C=S.CCN(P)C#N | 86.7 ± 0.6 | 29.9 ± 0.6 |

---

**OC/C=C\c1ccccc1**

| product | barrier (kcal/mol) | reaction energy (kcal/mol) |
|---|---|---|
| O[C@H]1C[C@@H]1c1ccccc1 | 68.7 ± 0.4 | 5.7 ± 0.4 |
| C=Cc1ccccc1.C=O | 73.9 ± 2.1 | 18.1 ± 0.4 |